Loss of ammonia, calculated (gas phase, no zero-point energy; products apart; closed-shell steps only; from a machine-learned potential)

barrier, reaction energy in kcal/mol
C/C(=C\NO)C(N)(O)Br → C/C(=C\NO)C(=O)Br.N: 39.8 ± 0.6, +1.7 ± 0.6
CC1=C(NN)C(Cl)[SiH2]O1 → C=C1O[SiH2]C(Cl)C1=N.N: 51.2 ± 2.1, -8.9 ± 0.6
CC/C(CN)=C(\N)SN → CC/C(=C\N)C(N)=S.N: 55.9 ± 2.1, -14.7 ± 0.6
C/C(N)=N/CC(N)CCl → CC1=NCC(CCl)N1.N: 61.6 ± 0.6, +3.5 ± 0.6
CO/C(CCN)=N\CN(C)C → C=C/C(=N/CN(C)C)OC.N: 64.4 ± 0.8, +17.3 ± 0.8
CNC(N)(F)CS → CN/C(F)=C\S.N: 68.7 ± 0.5, +22.9 ± 0.5
COC/N=C(\N)CCN → C=C/C(N)=N/COC.N: 69.7 ± 0.6, +16.3 ± 0.6
CCC(=N)C(N)CO → CCC(=N)/C=C/O.N: 71.0 ± 0.6, +12.2 ± 0.6
CCN(C)CSN → CCN(C)C=S.N: 73.4 ± 2.1, -11.6 ± 0.5
C[C@H]1C[C@@]1(C)[C@H](C)N → C=C[C@]1(C)C[C@@H]1C.N: 74.5 ± 0.6, +16.6 ± 0.6